Isomers, calculated energies in kJ/mol (gas phase, no zero-point energy; best shapes found; from a machine-learned potential, ±2 kJ/mol)

isomer,energy
N=C1C=CC(F)=C1,0
Fc1cc[c-][nH+]c1,77
FC1=CC=C2NC12,259
FC1=C2NC2C=C1,263

---

isomer,energy
COC1=NC(Br)=C(S)CC1,0
COC1CCC(=S)C(Br)=N1,52
CO[C@@H]1N=C(Br)[C@]2(S)C[C@H]12,95
CO[C@@H]1N[C@@]2(Br)S[C@]23C[C@H]13,197

---

isomer,energy
CNC1=NNC(OC)C1,0
C/N=C1\CC(OC)NN1,26
CN[C@@H]1C[C@@H](OC)N=N1,50
CN=C=NNC(C)OC,110

---

isomer,energy
CN(C)C(=S)C(=O)Br,0
CNCC(=S)C(=O)Br,59
CN1CC1(S)C(=O)Br,95
C=NC/C(S)=C(\O)Br,106
CN1C[C@@]12S[C@]2(O)Br,189